Lowest calculated barriers found (gas phase, no zero-point energy; reactants and products apart; closed-shell steps only; ±3 kJ/mol)

CC(=O)C(O)(CO)NS
→ C/C(O)=C(\O)NS.C=O: barrier 189 kJ/mol, ΔE = 158 kJ/mol
→ C[C@]1(O)SN[C@@]1(O)CO: barrier 202 kJ/mol, ΔE = 45 kJ/mol
→ CC=O.OC/C(O)=[NH+]/[S-]: barrier 209 kJ/mol, ΔE = 78 kJ/mol
→ C[C@]1(O)O[C@@]1(CO)NS: barrier 214 kJ/mol, ΔE = 94 kJ/mol
→ CC(=O)C(=O)CO.NS: barrier 218 kJ/mol, ΔE = 76 kJ/mol
→ C[C@]1(O)OC[C@@]1(O)NS: barrier 227 kJ/mol, ΔE = 68 kJ/mol


C=NB1BC(=C)OC(OC)=C1
→ C=CB1OC(OC)=CB1N=C: barrier 291 kJ/mol, ΔE = -153 kJ/mol
→ C=NB1BC(=C)OC(=O)C1C: barrier 298 kJ/mol, ΔE = -90 kJ/mol
→ C=NB1BC(=C)OC=C1.C=O: barrier 443 kJ/mol, ΔE = 139 kJ/mol


C/C=N/OOC.NC(P)C(=O)F
→ COONC(C)O/C(F)=C(/N)P: barrier 153 kJ/mol, ΔE = 50 kJ/mol


C[C@H]1CPCC(C)(C)[C@@H]1S
→ CC(C)CPCC(C)C=S: barrier 320 kJ/mol, ΔE = 75 kJ/mol


CS(=O)C(C=[OH+])CO
→ C[S+]1OC(O)C1CO: barrier 38 kJ/mol, ΔE = -47 kJ/mol
→ CS(=O)[OH+]C/C=C/O: barrier 104 kJ/mol, ΔE = 39 kJ/mol
→ C[S+]1OC(O)CC1O: barrier 153 kJ/mol, ΔE = -119 kJ/mol
→ OCC1C(O)C[S+]1O: barrier 261 kJ/mol, ΔE = -47 kJ/mol


OCC1C=CNC=C1
→ C1=CCNC=C1.C=O: barrier 230 kJ/mol, ΔE = 103 kJ/mol
→ C1=C[C@H]2CO[C@H](C2)N1: barrier 247 kJ/mol, ΔE = -23 kJ/mol
→ OC[C-]1C=C[NH2+]C=C1: barrier 247 kJ/mol, ΔE = 196 kJ/mol
→ OC[C@H]1[C@H]2C=NC[C@H]21: barrier 304 kJ/mol, ΔE = 53 kJ/mol
→ OC[C@H]1[C@@H]2C=NC[C@@H]21: barrier 316 kJ/mol, ΔE = 49 kJ/mol
→ C1=C[C@H]2CO[C@H]2CN1: barrier 330 kJ/mol, ΔE = 61 kJ/mol
→ C1=CNC=CC1.C=O: barrier 375 kJ/mol, ΔE = 90 kJ/mol


CO/C(NN)=C(\F)Cl
→ CO/C(=N\N)C(F)Cl: barrier 202 kJ/mol, ΔE = -81 kJ/mol
→ CO.NN=C=C(F)Cl: barrier 271 kJ/mol, ΔE = 114 kJ/mol
→ CC(F)(Cl)C(=O)NN: barrier 275 kJ/mol, ΔE = -199 kJ/mol


CCCC(OCC)C(C)(C)Cl
→ C=C(C)C(CCC)OCC.Cl: barrier 214 kJ/mol, ΔE = 78 kJ/mol
→ CC/C=C/C(C)(C)Cl.CCO: barrier 301 kJ/mol, ΔE = 67 kJ/mol
→ CC/C=C\C(C)(C)Cl.CCO: barrier 314 kJ/mol, ΔE = 80 kJ/mol